Calculated reaction energies (electronic energies, gas phase; relative to separate molecules; products apart, ions in contact; closed-shell steps only)

{"reactant": "CCC1=C(C)NO1.CN(CF)PN", "reactions_kcal_mol": [{"product": "CC[C@@]1(P(N)N(C)CF)ON[C@H]1C", "reaction_energy": -19.4, "error": 0.9, "type": "addition"}]}
{"reactant": "C=C(C)[Si](C)(/C=C/C)CCF", "reactions_kcal_mol": [{"product": "C=C[C@@H]1C(C)(C)[Si@@]1(C)CCF", "reaction_energy": 20.5, "error": 0.8}, {"product": "C=C[Si](C)(/C=C/C)C(=C)C.F", "reaction_energy": 13.9, "error": 0.8, "type": "loss of hydrogen fluoride"}, {"product": "C=C1C[C@@H](C)C[Si@@]1(C)CCF", "reaction_energy": -13.2, "error": 0.8}, {"product": "CC1=C[C@@H](C)C[Si@]1(C)CCF", "reaction_energy": -17.6, "error": 0.8}]}
{"reactant": "CCN(C)NS.CP(C)#CC=O", "reactions_kcal_mol": [{"product": "CCN(C)[NH+](S)/C(=C\\[O-])P(C)C", "reaction_energy": -34.1, "error": 0.8, "type": "addition"}, {"product": "CC(/C(=C\\O)P(C)C)N(C)NS", "reaction_energy": -63.3, "error": 0.9, "type": "addition"}]}
{"reactant": "CCC[C@@H](N)[C@@](C)(O)Cl", "reactions_kcal_mol": [{"product": "CCCC(N)C(C)=O.Cl", "reaction_energy": 13.0, "error": 0.6, "type": "loss of hydrogen chloride"}, {"product": "C=C(Cl)C(N)CCC.O", "reaction_energy": 23.2, "error": 0.6, "type": "loss of water"}, {"product": "CCC/C(N)=C(\\C)Cl.O", "reaction_energy": 15.7, "error": 0.6, "type": "loss of water"}, {"product": "C.CCCC(N)C(=O)Cl", "reaction_energy": 9.8, "error": 0.6, "type": "loss of methane"}, {"product": "CC(=O)Cl.CCCCN", "reaction_energy": 15.0, "error": 0.6}]}
{"reactant": "C=C1[C@@H]2S[C@]12N=O", "reactions_kcal_mol": [{"product": "C=C1C=[S+]/C1=N/[O-]", "reaction_energy": -11.1, "error": 2.1, "type": "ring opening"}, {"product": "C=C=CC(=S)N=O", "reaction_energy": -23.0, "error": 0.5}, {"product": "C=C=C(C=S)N=O", "reaction_energy": -22.7, "error": 0.5}, {"product": "C=C=CSC#[N+][O-]", "reaction_energy": -22.7, "error": 0.5}]}
{"reactant": "FC1=CC2CC=C12", "reactions_kcal_mol": [{"product": "C=CC1=CC=C1F", "reaction_energy": -9.0, "error": 0.5, "type": "ring opening"}, {"product": "FC1=C=CCC=C1", "reaction_energy": -26.6, "error": 0.5, "type": "ring opening"}, {"product": "F[C@@]12[C@@H]3C[C@@H]4[C@@H]1[C@@]432", "reaction_energy": 8.1, "error": 0.5}, {"product": "FC1=C2C=CC2C1", "reaction_energy": -1.9, "error": 0.5, "type": "[1,5] hydrogen shift"}]}
{"reactant": "C=C(C)C(S)C1=C(C)C1", "reactions_kcal_mol": [{"product": "C[C@@]12C[C@]13[C@H](S)[C@@]3(C)C2", "reaction_energy": 20.7, "error": 0.6}]}
{"reactant": "CCC(N)(NN)OC", "reactions_kcal_mol": [{"product": "CCC(=N)NN.CO", "reaction_energy": 8.2, "error": 0.6, "type": "loss of methanol"}, {"product": "CC/C(N)=N/N.CO", "reaction_energy": 4.0, "error": 0.6, "type": "loss of methanol"}, {"product": "CCC(=N)OC.NN", "reaction_energy": 10.5, "error": 0.6}, {"product": "CC/C(=N\\N)OC.N", "reaction_energy": 5.4, "error": 0.6, "type": "loss of ammonia"}, {"product": "CC/C(=N/N)OC.N", "reaction_energy": 7.2, "error": 0.6, "type": "loss of ammonia"}, {"product": "C/C=C(/NN)OC.N", "reaction_energy": 20.8, "error": 0.6, "type": "loss of ammonia"}]}
{"reactant": "CC1=C[C@@](C)(F)[C@H]1O", "reactions_kcal_mol": [{"product": "C/C(F)=C/C(C)=C/O", "reaction_energy": -6.9, "error": 0.6, "type": "ring opening"}, {"product": "CC(=C/O)/C=C(\\C)F", "reaction_energy": -7.0, "error": 0.6, "type": "ring opening"}, {"product": "C[C@@]1(F)C[C@]2(C)O[C@H]12", "reaction_energy": 12.0, "error": 0.6}]}
{"reactant": "CPC1=C(C)C1.OC[C@@H]1C[C@H]1F", "reactions_kcal_mol": [{"product": "CP[C@@H]1C[C@@]1(C)OC[C@@H]1C[C@H]1F", "reaction_energy": -35.3, "error": 0.8, "type": "addition"}]}
{"reactant": "C=CC(F)(S)N(C)C1CC1", "reactions_kcal_mol": [{"product": "C=CC(=S)N(C)C1CC1.F", "reaction_energy": -3.7, "error": 0.7, "type": "loss of hydrogen fluoride"}, {"product": "C=CC(F)([S-])[NH+](C)C1CC1", "reaction_energy": 16.5, "error": 0.7, "type": "[1,3] hydrogen shift"}, {"product": "C/C=C(/F)S.C=NC1CC1", "reaction_energy": 18.8, "error": 0.7}, {"product": "C[C@@H]1S[C@@]1(F)N(C)C1CC1", "reaction_energy": -5.4, "error": 0.7}]}
{"reactant": "CC(C)(C)C[OH+]CO", "reactions_kcal_mol": [{"product": "C=O.CC(C)(C)C[OH2+]", "reaction_energy": -0.7, "error": 0.3, "type": "loss of formaldehyde"}, {"product": "C.C[C+](C)COCO", "reaction_energy": 24.2, "error": 0.3, "type": "loss of methane"}, {"product": "CC(C)(C)COC=[OH+].[H][H]", "reaction_energy": 11.1, "error": 0.3, "type": "loss of hydrogen"}, {"product": "CC(C)(C)C[OH+]C=O.[H][H]", "reaction_energy": 28.7, "error": 0.3, "type": "loss of hydrogen"}, {"product": "C.CC(C)=C[OH+]CO", "reaction_energy": 20.8, "error": 0.3, "type": "loss of methane"}]}